Calculated relative energies of isomers, kJ/mol (gas phase, electronic energies; best shapes found)

isomer,energy
[N-]=[N+]=CCC(=O)OCC(=O)O,0
N=N/C=C/C(=O)OCC(=O)O,30 ± 3
N=N/C=C\C(=O)OCC(=O)O,32 ± 3
O=C(O)COC(=O)CC1N=N1,33 ± 3
[N-]=[N+]=CCC1(O)OCC(=O)O1,34 ± 3
C=C/N=N\C(=O)OCC(=O)O,54 ± 3

---

isomer,energy
BCC(C)C(C)=N,0
BCC(C)C(=C)N,14 ± 2
B[C@@H]1[C@H](C)[C@@]1(C)N,33 ± 2

---

isomer,energy
C[C@@]12CC[C@@](O)(CO1)[C@@H]2CF,0
CC1=C(CF)C(O)(CO)CC1,1 ± 3
C/C(=C\CF)CCC(=O)CO,45 ± 3
CC/C(C)=C(/CF)C(=O)CO,46 ± 3
C[C@@H]1CC[C@@]2(O)CO[C@@]12CF,53 ± 3

---

isomer,energy
N=C1OC(c2ccccc2)=CC1ON=O,0
O=[N+]([O-])Nc1ccc(-c2ccccc2)o1,32 ± 4
[O-]/[N+](O)=N\c1ccc(-c2ccccc2)o1,49 ± 4